Computed reactions and their energies (gas phase, no zero-point energy; products apart; ±0.4 kcal/mol)

**C#CC(=N)Cl**

| product | reaction energy (kcal/mol) | kind |
|---|---|---|
| C#CC#N.Cl | 1.6 | loss of hydrogen chloride |
| N=C=C=CCl | 7.5 | [1,3] shift of a group |
| N=C1C=C1Cl | 19.1 |  |
| C=C1N=C1Cl | 19.0 |  |
| C#C.N#CCl | 20.3 | loss of acetylene |